Calculated reactions, lowest barriers found (gas phase, electronic energies; reactants and products apart; ±3 kJ/mol)

{"reactant": "C=C=C([SiH3])C(S)Br", "reactions_kj_mol": [{"product": "Br.C=C=C([SiH3])C=S", "barrier": 130, "reaction_energy": 46, "type": "loss of hydrogen bromide"}, {"product": "CC#C[SiH3].S=CBr", "barrier": 146, "reaction_energy": 59}, {"product": "C=C[C@]1([SiH3])S[C@@H]1Br", "barrier": 151, "reaction_energy": -49}, {"product": "Br.C#C/C([SiH3])=C\\S", "barrier": 172, "reaction_energy": 58, "type": "loss of hydrogen bromide"}]}


{"reactant": "CCCN=C=C(OC)C(C)=O", "reactions_kj_mol": [{"product": "C=C.C=N/C=C(\\OC)C(C)=O", "barrier": 222, "reaction_energy": 73, "type": "loss of ethylene"}]}


{"reactant": "C=CO.O=C1C=C([SiH3])C(=O)O1", "reactions_kj_mol": [{"product": "O=CCC1(O)C=C([SiH3])C(=O)O1", "barrier": 78, "reaction_energy": -69, "type": "addition"}, {"product": "O=CCC1(O)OC(=O)C=C1[SiH3]", "barrier": 79, "reaction_energy": -68, "type": "addition"}, {"product": "O=CC[C@H]1C(=O)OC(=O)[C@@H]1[SiH3]", "barrier": 83, "reaction_energy": -129, "type": "addition"}, {"product": "O=CCC1([SiH3])CC(=O)OC1=O", "barrier": 96, "reaction_energy": -126, "type": "addition"}, {"product": "C[C@H](O)[C@H]1C(=O)OC(=O)C1=[SiH2]", "barrier": 147, "reaction_energy": -40, "type": "addition"}, {"product": "C=COC1(O)C=C([SiH3])C(=O)O1", "barrier": 163, "reaction_energy": -11, "type": "addition"}, {"product": "C=COC1(O)OC(=O)C=C1[SiH3]", "barrier": 173, "reaction_energy": -12, "type": "addition"}, {"product": "O=C1OC2=C[C@]1([SiH3])C[C@H](O)O2", "barrier": 235, "reaction_energy": 193, "type": "[4+2] cycloaddition"}]}


{"reactant": "C=C(O)[C@H](N)[C@H]1C=CCC1", "reactions_kj_mol": [{"product": "N[C@H]1C(=O)C[C@H]2CCC[C@H]21", "barrier": 192, "reaction_energy": -102}, {"product": "C=C1O[C@H]2CCC[C@H]2[C@H]1N", "barrier": 267, "reaction_energy": -36}, {"product": "C=C(O)C([NH3+])C1=C[CH-]CC1", "barrier": 286, "reaction_energy": 262, "type": "[1,3] hydrogen shift"}, {"product": "C[C@@]1(O)N[C@@H]1[C@H]1C=CCC1", "barrier": 311, "reaction_energy": 41}, {"product": "C=C=O.NCC1C=CCC1", "barrier": 387, "reaction_energy": 84, "type": "loss of ketene"}]}